Computed reactions, easiest found (gas phase, electronic energies; relative to separate molecules; products apart, ions in contact; closed-shell steps only; machine-learned potential)

**N=C1CCCCC1**

| product | barrier (kcal/mol) | reaction energy (kcal/mol) | kind |
|---|---|---|---|
| NC1=CCCCC1 | 68.7 ± 0.5 | 2.8 ± 0.5 | [1,3] hydrogen shift |
| C=CCCC(=C)N | 70.0 ± 0.5 | 24.5 ± 0.5 |  |
| C=CCCCC=N | 89.1 ± 2.1 | 25.6 ± 0.5 |  |
| CCCCCC#N | 98.5 ± 0.5 | 2.3 ± 0.5 |  |

---

**CC1C=C=C(CF)OC1**

| product | barrier (kcal/mol) | reaction energy (kcal/mol) | kind |
|---|---|---|---|
| C/C=C/C#CCF.C=O | 37.0 ± 0.6 | 6.1 ± 0.6 | retro-[4+2] cycloaddition |
| C/C=C\C#CCF.C=O | 38.4 ± 0.7 | 5.6 ± 0.6 | retro-[4+2] cycloaddition |
| C#CC(=O)CF.C=CC | 38.4 ± 0.6 | 5.3 ± 0.6 | retro-[4+2] cycloaddition |
| C#CC(CF)OCC=C | 52.9 ± 2.1 | 3.1 ± 0.6 |  |
| CC(C=O)CC#CCF | 53.0 ± 0.6 | -21.7 ± 0.6 |  |

---

**CNC(O)(Cl)CF**

| product | barrier (kcal/mol) | reaction energy (kcal/mol) | kind |
|---|---|---|---|
| CNC(=O)CF.Cl | 6.6 ± 0.5 | -6.4 ± 0.5 | loss of hydrogen chloride |
| C/[NH+]=C(\O)CF.[Cl-] | 13.2 ± 0.5 | -0.3 ± 0.5 | dissociation |
| C/N=C(\O)CF.Cl | 17.2 ± 0.5 | 9.8 ± 0.5 | loss of hydrogen chloride |
| CN/C(Cl)=C\F.O | 65.8 ± 0.5 | 23.1 ± 0.5 | loss of water |

---

**ClC1=CSCC1.FN1C2N=P21F**

| product | barrier (kcal/mol) | reaction energy (kcal/mol) | kind |
|---|---|---|---|
| FC1(Cl)C=[S+]CC1.FP12=NC1[N-]2 | 24.8 ± 2.3 | -2.0 ± 2.2 | halogen transfer |
| FN1[C@@H]([C@@H]2SCC=C2Cl)NP1F | 30.9 ± 0.9 | -23.5 ± 0.8 |  |
| FC1SCCC1(Cl)N1C2N=P21F | 38.3 ± 2.2 | -70.5 ± 0.9 |  |
| F/P=N\[C@@H]1[C@@H]2SCC[C@]2(Cl)N1F | 40.9 ± 0.9 | -22.9 ± 0.8 |  |
| FN1CN(C2SCC=C2Cl)P1F | 41.9 ± 0.8 | -16.6 ± 0.8 |  |
| ClC1=C=[S+]CC1.F.FP12=NC1[N-]2 | 46.3 ± 2.4 | 26.0 ± 2.2 | loss of hydrogen fluoride |

---

**N#CCOC=O.N=NCC(=O)F**

| product | barrier (kcal/mol) | reaction energy (kcal/mol) | kind |
|---|---|---|---|
| N=N/C=C(\F)OC(=N)COC=O | 45.4 ± 0.8 | 13.1 ± 0.9 | addition |
| N=NCC(O)(F)N=C=COC=O | 52.3 ± 0.8 | 23.1 ± 0.8 | addition |

---

**CO[C@]12C[C@@]1(S)C2**

| product | barrier (kcal/mol) | reaction energy (kcal/mol) | kind |
|---|---|---|---|
| C=C(S)C(=C)OC | 37.0 ± 0.5 | -33.9 ± 0.5 |  |
| C=C(CC=S)OC | 40.9 ± 0.5 | -33.2 ± 0.5 |  |
| COC1=CC(S)C1 | 61.7 ± 0.5 | -27.2 ± 0.5 |  |
| CO[C]CC(C)=S | 88.7 ± 0.5 | 6.8 ± 0.5 |  |

---

**CC1=NCC(C)(N)C(=O)C1**

| product | barrier (kcal/mol) | reaction energy (kcal/mol) | kind |
|---|---|---|---|
| C[C@@]12CC(=O)[C@@](C)(CN1)N2 | 61.6 ± 0.8 | 0.1 ± 0.7 |  |
| CC1=NCC(C)(N)C(O)=C1 | 67.0 ± 0.7 | 3.4 ± 0.7 | [1,3] hydrogen shift |
| C=C=NCC(C)(N)C(C)=O | 76.5 ± 0.7 | 29.3 ± 0.7 |  |

---

**C/C=C\C(F)=C(\C)COC**

| product | barrier (kcal/mol) | reaction energy (kcal/mol) | kind |
|---|---|---|---|
| CC/C=C(F)\C(C)=C\OC | 37.6 ± 0.7 | -2.8 ± 0.7 | [1,5] hydrogen shift |
| C=C/C=C(/F)C(C)COC | 40.0 ± 0.7 | -1.0 ± 0.7 | [1,5] hydrogen shift |
| C/C=C\[C@@]1(F)[C@H](C)[C@@H]1OC | 76.4 ± 0.7 | 13.4 ± 0.7 |  |

---

**C=C(C#CCl)C1CO1**

| product | barrier (kcal/mol) | reaction energy (kcal/mol) | kind |
|---|---|---|---|
| C=C1C2=C(Cl)OCC12 | 56.5 ± 0.6 | 9.2 ± 0.6 |  |
| C=[O+][CH-]C(=C)C#CCl | 56.6 ± 0.6 | 39.2 ± 0.6 | ring opening |
| C=C=C=C(Cl)CC=O | 57.8 ± 0.6 | -18.8 ± 0.6 |  |
| C=C(C#CCl)C(C)=O | 64.5 ± 2.1 | -28.9 ± 0.6 |  |
| C/C(C#CCl)=C\C=O | 65.4 ± 2.1 | -25.1 ± 0.6 |  |

---

**BN(C)C1=C(N)NC(=O)C1=O**

| product | barrier (kcal/mol) | reaction energy (kcal/mol) | kind |
|---|---|---|---|
| CN1BOC2=C1C(N)NC2=O | 73.8 ± 0.8 | -32.4 ± 0.8 |  |
| BN(C)C1=C(O)C(=O)NC1=N | 95.3 ± 0.8 | -3.2 ± 0.8 | [1,5] hydrogen shift |

---

**C=CB(C)OOC(C)=S**

| product | barrier (kcal/mol) | reaction energy (kcal/mol) | kind |
|---|---|---|---|
| C=CB(C)OOC(=C)S | 61.7 ± 0.6 | 13.8 ± 0.6 | [1,3] hydrogen shift |

---

**CC1=NCC=CC1O**

| product | barrier (kcal/mol) | reaction energy (kcal/mol) | kind |
|---|---|---|---|
| Cc1ccccn1.O | 52.7 ± 0.6 | -21.0 ± 0.6 | loss of water |
| C[C@@H]1C(O)=C[C@H]2CN12 | 61.6 ± 0.6 | 17.7 ± 0.6 |  |
| CC1=NCC[C@@H]2O[C@H]12 | 73.4 ± 0.6 | 10.7 ± 0.6 |  |
| C=CC/N=C(/C)C=O | 91.0 ± 0.6 | 18.1 ± 0.6 |  |